Computed reactions and their energies (gas phase, electronic energies; products apart; closed-shell steps only; machine-learned potential, ±0.6 kcal/mol)

reaction, reaction energy (kcal/mol)
COC1(C)CCN(C)O1 >> C=NCCC(C)(O)OC  -28
COC1(C)CCN(C)O1 >> C=C(CCN(C)O)OC  13
COC1(C)CCN(C)O1 >> CC1=CCN(C)O1.CO  21
COC1(C)CCN(C)O1 >> CO/C(C)=C\CN(C)O  17
COC1(C)CCN(C)O1 >> C=O.CC1CCN(C)O1  18
C=C1[C@H](OC)[C@@]1(Br)CN >> C=C=C(CN)C(Br)OC  -11
C=C1[C@H](OC)[C@@]1(Br)CN >> C=O.CC1=CC1(Br)CN  12
C=C1[C@H](OC)[C@@]1(Br)CN >> C=N.COC1C(C)=C1Br  30
C=C1[C@H](OC)[C@@]1(Br)CN >> C=C/C(OC)=C(/Br)CN  -22
C=C1[C@H](OC)[C@@]1(Br)CN >> C#C[C@H](OC)[C@@H](Br)CN  -6
C=C1[C@H](OC)[C@@]1(Br)CN >> CO[C@H]1[C@H]2CNC[C@]12Br  33
C=C1[C@H](OC)[C@@]1(Br)CN >> C=C1[C@H](OC)[C@@H]1Br.C=N  26
C[C@]12C[C@H](CC1=S)[C@H]2F >> C=CCC(=S)/C(C)=C/F  9
C[C@]12C[C@H](CC1=S)[C@H]2F >> C[C@]12C[C@H](C=C1S)[C@H]2F  14
C[C@]12C[C@H](CC1=S)[C@H]2F >> CC1=CC(CF)CC1=S  -16
C[C@]12C[C@H](CC1=S)[C@H]2F >> CC1=C[C@H](CC=S)[C@H]1F  18
NC(S)SNC(=O)OC=O >> NC(S)SN=C=O.O=CO  14
NC(S)SNC(=O)OC=O >> NC=S.O=COC(=O)NS  17
NC(S)SNC(=O)OC=O >> [NH3+]C([S-])SNC(=O)OC=O  12
CCN1CC1(O)NN >> CCNCC(=O)NN  -35
CCN1CC1(O)NN >> CCNC/C(O)=[NH+]\[NH-]  8
CCN1CC1(O)NN >> CCNC/C(O)=N\N  -23
CO/C=C/CCOC >> COCCC(C)C=O  -19
CO/C=C/CCOC >> C#CCCOC.CO  31
CO/C=C/CCOC >> CO[C@H]1OCC[C@H]1C  -26
CO/C=C/CCOC >> CO/C(C)=C/CCO  -13